Calculated reactions, lowest barriers found (gas phase, no zero-point energy; reactants and products apart; closed-shell steps only; machine-learned potential)

From CC/C(=C(/N)O)C(C)C
* CCC(=C=O)C(C)C.N, barrier 39 ± 1 kcal/mol, reaction energy 13 ± 1 kcal/mol
* CCC(C(N)=O)C(C)C, barrier 49 ± 1 kcal/mol, reaction energy -25 ± 1 kcal/mol
* C/C=C(\C(N)=O)C(C)C.[H][H], barrier 56 ± 1 kcal/mol, reaction energy 10 ± 1 kcal/mol
* C.C=C(C(N)=O)C(C)C, barrier 58 ± 1 kcal/mol, reaction energy -5 ± 1 kcal/mol
* CCC(=C=N)C(C)C.O, barrier 64 ± 1 kcal/mol, reaction energy 21 ± 1 kcal/mol
* CCC(C(=N)O)C(C)C, barrier 65 ± 1 kcal/mol, reaction energy -14 ± 1 kcal/mol
* C.C/C=C(/CC)C(=N)O, barrier 69 ± 1 kcal/mol, reaction energy 6 ± 1 kcal/mol

From C=C1[SiH2]C1O.CC(=O)NN
* C/C(=N/N)O[C@@]1(C)[SiH2][C@@H]1O, barrier 39 ± 1 kcal/mol, reaction energy -8 ± 1 kcal/mol
* CC1(NN)CC([CH-]O)=[SiH][OH+]1, barrier 47 ± 1 kcal/mol, reaction energy -19 ± 1 kcal/mol

From NCC1NCSN1
* C=N.NC/C=[NH+]\[S-], barrier 40 ± 1 kcal/mol, reaction energy 36 ± 1 kcal/mol
* C=NC(CN)NS, barrier 55 ± 2 kcal/mol, reaction energy 16 ± 1 kcal/mol
* NC/C=N/SCN, barrier 56 ± 1 kcal/mol, reaction energy 7 ± 1 kcal/mol
* C=NC(CN)[NH2+][S-], barrier 58 ± 1 kcal/mol, reaction energy 24 ± 1 kcal/mol
* N/C=C\NCSN, barrier 64 ± 1 kcal/mol, reaction energy 10 ± 1 kcal/mol

From C#CC(NC)/C(N)=N/O
* C=C1[C@@H](NC)[C@@]1(N)N=O, barrier 62 ± 1 kcal/mol, reaction energy 25 ± 1 kcal/mol

From C=C1[C@@H]2N1C[C@@]2(F)/N=C\N
* C=C1CN1C/C(F)=N/C=N, barrier 51 ± 1 kcal/mol, reaction energy -2 ± 1 kcal/mol
* C=C1CN1C/C(F)=N\C=N, barrier 52 ± 1 kcal/mol, reaction energy -2 ± 1 kcal/mol
* C=C1C(/C(F)=N/C=N)N1C, barrier 57 ± 1 kcal/mol, reaction energy -4 ± 1 kcal/mol

From C[Si]1(F)C=N1.[BH2-]1C2NCN[NH+]12
* C=N.C[Si]1(F)C=[N+]1[BH2-]NC=N, barrier 35 ± 1 kcal/mol, reaction energy -48 ± 1 kcal/mol